Computed reactions, easiest found (gas phase, electronic energies; products apart; ±3 kJ/mol)

Reactant: C=C=C=C(N)OC(C)CO
Product: CC#CC(=N)OC(C)CO
Barrier: 163 kJ/mol
Reaction energy: -75 kJ/mol

Reactant: C=C=C=C(N)OC(C)CO
Product: C=C=CC(N)=O.C=CCO
Barrier: 179 kJ/mol
Reaction energy: -45 kJ/mol

Reactant: C=C=C=C(N)OC(C)CO
Product: C=CC#CN.CC(=O)CO
Barrier: 201 kJ/mol
Reaction energy: 12 kJ/mol

Reactant: C=C=C=C(N)OC(C)CO
Product: C=C=C=C=N.CC(O)CO
Barrier: 255 kJ/mol
Reaction energy: 102 kJ/mol

Reactant: C=C=C=C(N)OC(C)CO
Product: C=C=C=C(N)OC(=C)C.O
Barrier: 335 kJ/mol
Reaction energy: 52 kJ/mol